Easiest reactions found, calculated (gas phase, electronic energies; reactants and products apart; from a machine-learned potential)

Reactions of CCN=C=C(Br)CC
- C=C.CCC(Br)C#N: barrier 38.5 ± 0.6 kcal/mol, reaction energy -2.7 ± 0.6 kcal/mol
- Br.C/C=N/C#CCC: barrier 57.0 ± 0.6 kcal/mol, reaction energy +22.5 ± 0.6 kcal/mol
- Br.C/C=N\C#CCC: barrier 57.5 ± 0.6 kcal/mol, reaction energy +22.8 ± 0.6 kcal/mol
- Br.CC=C=C=NCC: barrier 65.0 ± 2.1 kcal/mol, reaction energy +29.0 ± 0.6 kcal/mol
Reactions of C#C[C@@H](N)[C@@H](C)O
- C=C=CN.CC=O: barrier 48.4 ± 0.5 kcal/mol, reaction energy +15.9 ± 0.5 kcal/mol
- C=C=CN.C=CO: barrier 61.4 ± 0.5 kcal/mol, reaction energy +25.1 ± 0.5 kcal/mol
- C#C.C[C@H]1O[C@H]1N: barrier 69.0 ± 0.5 kcal/mol, reaction energy +35.8 ± 0.5 kcal/mol
- C=C1O[C@H](C)[C@@H]1N: barrier 78.3 ± 0.5 kcal/mol, reaction energy -7.2 ± 0.5 kcal/mol
- C[C@H]1OC=C[C@H]1N: barrier 84.7 ± 0.5 kcal/mol, reaction energy -22.5 ± 0.5 kcal/mol
Reactions of F[C@@H]1[C@@H]2SN12
- F/C=N/C=S: barrier 24.4 ± 2.0 kcal/mol, reaction energy -41.9 ± 0.4 kcal/mol
Reactions of C[C@@]12CC[C@]1(Cl)C2
- C=C1CCC1(C)Cl: barrier 50.4 ± 2.1 kcal/mol, reaction energy -7.9 ± 0.5 kcal/mol
- C=C(C)CC(=C)Cl: barrier 51.2 ± 2.1 kcal/mol, reaction energy -11.4 ± 0.5 kcal/mol
- C=C1CCC(Cl)C1: barrier 55.9 ± 2.1 kcal/mol, reaction energy -26.6 ± 0.5 kcal/mol
- CC1(Cl)CC12CC2: barrier 79.5 ± 0.5 kcal/mol, reaction energy +9.2 ± 0.5 kcal/mol
- C=C1CC1(Cl)CC: barrier 104.7 ± 0.5 kcal/mol, reaction energy +7.7 ± 0.5 kcal/mol
Reactions of C=CP(O)CC.NC1(CF)CO1
- CCP(O)CCNC1(CF)CO1: barrier 50.3 ± 0.8 kcal/mol, reaction energy -15.4 ± 0.8 kcal/mol
- CCP(O)[C@@H](C)N[C@]1(CF)CO1: barrier 57.0 ± 0.9 kcal/mol, reaction energy -14.8 ± 0.8 kcal/mol
- CCP(O)[C@@H]1CC[C@@](N)(CF)O1: barrier 67.0 ± 2.2 kcal/mol, reaction energy -46.0 ± 0.8 kcal/mol
- CCP(O)[C@@H](C)N[C@@]1(CF)CO1: barrier 68.0 ± 0.8 kcal/mol, reaction energy -14.9 ± 0.8 kcal/mol
- C=CP(O)CCCC(N)(O)CF: barrier 72.0 ± 0.8 kcal/mol, reaction energy -36.3 ± 0.8 kcal/mol
Reactions of CS[C@@H](C)N(PS)[C@H](F)S
- CSC(C)[NH+](PS)C(F)[S-]: barrier 36.5 ± 0.7 kcal/mol, reaction energy +17.1 ± 0.7 kcal/mol
Reactions of N#CN1NC(=S)C1=C=O
- N#C/N=C1/C(=N)SC1=O: barrier 22.6 ± 2.1 kcal/mol, reaction energy -49.8 ± 0.7 kcal/mol
- N#C/N=C1\C(=N)SC1=O: barrier 31.9 ± 2.1 kcal/mol, reaction energy -50.5 ± 0.7 kcal/mol
- N#CN1N=C(S)C1=C=O: barrier 47.5 ± 0.7 kcal/mol, reaction energy +6.0 ± 0.6 kcal/mol
- N#CC(=O)C1=NNC1=S: barrier 61.2 ± 0.6 kcal/mol, reaction energy -11.3 ± 0.6 kcal/mol
Reactions of C=NC1N=C[BH-]1[N+]1(C=S)CN1
- C=NC1BN(C=S)CNC=N1: barrier 20.9 ± 2.2 kcal/mol, reaction energy -91.2 ± 0.8 kcal/mol